Loss of nitrogen, calculated reaction energy and barrier (electronic energies, gas phase; products apart, ions in contact; closed-shell steps only)

(reaction energy, barrier; kcal/mol)
CC(=O)Nc1cccnc1C=[N+]=[N-] → C[C@@]12Nc3cccnc3[C@@H]1O2.N#N: -24 ± 1, 59 ± 2
CCC([N+]#N)[N+](=O)[O-] → CCC1O[N+]1=O.N#N: -3 ± 1, 6 ± 1
C=C(NC)C(N=N)SCO → CN/C(C)=C/SCO.N#N: -53 ± 1, 20 ± 1
[N-]=[N+]=NC(=O)c1ncccc1C1CC1 → N#N.OC1=NC2(CC2)c2cccnc21: -60 ± 1, 98 ± 1
N#Cc1cccnc1C(=O)N=[N+]=[N-] → N#Cc1cccnc1N=C=O.N#N: -63 ± 1, 28 ± 1
CC(=O)c1cccnc1C(=O)N=[N+]=[N-] → CC(=O)c1cccnc1N=C=O.N#N: -63 ± 1, 29 ± 1
CC1CN=NSO/C1=N/OBr → C=C(C)/C(=N\OBr)OS.N#N: -39 ± 1, 29 ± 1
[N-]=[N+]=NC(=O)c1ncccc1O → N#N.O=C=Nc1ncccc1O: -55 ± 1, 34 ± 1
[N-]=[N+]=Cc1ncccc1C(=O)O → N#N.Oc1occ2ncccc12: -14 ± 1, 34 ± 1
[N-]=[N+]=Nc1ccccn1 → C1=CC2N=C2N=C1.N#N: 14 ± 1, 39 ± 2